[R]C1=CCC1 with formic acid (addition): computed barriers against R (gas phase, no zero-point energy; relative to separate molecules; lowest routes found; ±0.7 kcal/mol)

R = difluoromethyl: FC(F)C1=CCC1.O=CO → O=COC1(C(F)F)CCC1

R,barrier relative to R = H / kcal/mol,reaction energy / kcal/mol
dimethylamino,-28,-17
H,0,-22
difluoromethyl,2,-21
bromo,3,-19
4-chlorophenyl,6,-15
(R = H: 33 kcal/mol)